Computed reactions and their energies (electronic energies, gas phase; reactants and products apart; closed-shell steps only)

NC(=O)CCF.NN=C1CNC1

| product | reaction energy (kcal/mol) |
|---|---|
| N=NC1(C(N)(O)CCF)CNC1 | +4.6 ± 0.8 |
| N/N=C\CNCNC(=O)CCF | -25.1 ± 0.8 |

CCCCCS.OB1NCC1Br

| product | reaction energy (kcal/mol) |
|---|---|
| CCCCCSB(O)NCCBr | -42.9 ± 0.8 |
| CCCCC(S)B(O)NCCBr | -28.0 ± 0.8 |

C=C=C=C(C(C)=O)C(C)(C)F

| product | reaction energy (kcal/mol) |
|---|---|
| C=C(C)F.C=CC#CC(C)=O | +22.0 ± 0.8 |
| C/C(O)=C(/C1=C=C1)C(C)(C)F | +34.5 ± 0.8 |

CC1(Br)C=CO1.N=C(F)C#CS

| product | reaction energy (kcal/mol) |
|---|---|
| C[C@]1(Br)C[C@H](C(=C=S)C(=N)F)O1 | -55.2 ± 0.8 |
| C[C@]1(Br)C[C@@H](C(=C=S)C(=N)F)O1 | -55.5 ± 0.8 |
| C[C@]1(Br)C[C@@H](NC(F)=C=C=S)O1 | -42.7 ± 0.8 |
| C[C@]1(Br)O[C@@H]2NC(F)=C=C(S)[C@@H]21 | -30.0 ± 0.8 |
| Br.CC(=O)/C=C/NC(F)=C=C=S | -41.5 ± 0.9 |

C=C(O)[C@H]1N[C@@]1(C)O

| product | reaction energy (kcal/mol) |
|---|---|
| CC(=O)N/C=C(/C)O | -35.4 ± 0.6 |
| C=C(O)[CH-]/[NH+]=C(\C)O | +24.6 ± 0.6 |
| C=C(O)C(N)C(C)=O | -19.4 ± 0.6 |
| C/C(O)=C\N=C(/C)O | -20.1 ± 0.6 |
| C=C(O)C(N)C(=C)O | -6.0 ± 0.6 |

C=COC=O.NS[C@H]1C[C@@H]1N

| product | reaction energy (kcal/mol) |
|---|---|
| C=CO[C@@H](O)N[C@H]1C[C@@H]1SN | -5.7 ± 0.8 |
| C[C@H](NS[C@H]1C[C@@H]1N)OC=O | -29.2 ± 0.8 |

CCC(C=S)CBr

| product | reaction energy (kcal/mol) |
|---|---|
| Br.C=C(C=S)CC | +13.9 ± 0.5 |
| C=CC(CS)CBr | +1.6 ± 0.5 |
| CC/C(=C\S)CBr | -2.4 ± 0.5 |
| C/C=C\CBr.C=S | +28.2 ± 0.5 |
| CCCC(Br)C=S | -0.9 ± 0.5 |

C[C@H](NO)[C@@](C)(O)CO

| product | reaction energy (kcal/mol) |
|---|---|
| CC(=N)C(C)(O)CO.O | -28.8 ± 0.6 |
| C/C(CO)=C(/C)NO.O | +16.3 ± 0.6 |
| C/C(=C\O)C(C)NO.O | +15.1 ± 0.6 |
| CC(=O)C(C)NO.CO | +15.9 ± 0.6 |
| CC(=O)CO.CCNO | +12.3 ± 0.6 |
| C.CC(NO)C(=O)CO | +10.2 ± 0.6 |
| C=O.C[C@@H](O)[C@H](C)NO | +21.5 ± 0.6 |

C=C=C.C[C@@H](N)[C@H](C)N

| product | reaction energy (kcal/mol) |
|---|---|
| C=C([CH2-])[NH2+][C@H](C)[C@H](C)N | +18.4 ± 0.6 |

C[C@H]1C[C@@]1(S)N(C)O

| product | reaction energy (kcal/mol) |
|---|---|
| CC1CC1([S-])[NH+](C)O | +15.8 ± 0.6 |
| CCCC(=S)N(C)O | -24.6 ± 0.6 |
| CC(C)C(=S)N(C)O | -25.1 ± 0.6 |
| C=N[C@]1(S)C[C@@H]1C.O | -21.1 ± 0.6 |

BrC1CCNS1.N=C=CN=O

| product | reaction energy (kcal/mol) |
|---|---|
| N=C(/C=N\O)[C@H]1C[C@@H](Br)SN1 | -43.9 ± 0.8 |

CCC1(C)C=CO1

| product | reaction energy (kcal/mol) |
|---|---|
| CC/C(C)=C\C=O | -23.3 ± 0.3 |
| C=C.CC1=CCO1 | +27.7 ± 0.3 |
| C#C.CCC(C)=O | +13.4 ± 0.3 |